Loss of water, calculated (electronic energies, gas phase; products apart; closed-shell steps only; ±0.5 kcal/mol)

barrier, reaction energy in kcal/mol
C=C(O)CP(C)C → C=C=CP(C)C.O: 81, 28
C=C(O)CB(O)O → C=C=CB(O)O.O: 77, 25
CS/C=C(\O)CCC(=O)O → CS/C=C(\O)CC=C=O.O: 84, 39
C=C(O)CC(C)(C)C → C=C=CC(C)(C)C.O: 85, 28
C/C=C(\O)CCC → CC#CCCC.O: 107, 26
C#CCC(=C)O → C#CC=C=C.O: 80, 29